Lowest calculated barriers found (gas phase, electronic energies; products apart; closed-shell steps only)

{"reactant": "CC1=C(O)C1CN", "reactions_kj_mol": [{"product": "C=CC(C)=C=O.N", "reaction_energy": -112, "barrier": 101, "error": 2, "type": "loss of ammonia"}, {"product": "C=N.CC1C=C1O", "reaction_energy": 109, "barrier": 211, "error": 2}, {"product": "C=N.CC1=CC1O", "reaction_energy": 88, "barrier": 230, "error": 2}, {"product": "CC(=C=O)CCN", "reaction_energy": -156, "barrier": 244, "error": 2}, {"product": "CC1=CC1=O.CN", "reaction_energy": 23, "barrier": 331, "error": 2, "type": "loss of methylamine"}]}


{"reactant": "C=C(N)[BH-]1C[NH2+]1", "reactions_kj_mol": [{"product": "C=[NH+][BH2-]C(=C)N", "reaction_energy": 30, "barrier": 217, "error": 2}]}


{"reactant": "O=CCC(C[N+](=O)[O-])OC(F)(F)F", "reactions_kj_mol": [{"product": "C=C(CC=O)OC(F)(F)F.O=NO", "reaction_energy": 76, "barrier": 231, "error": 4}, {"product": "O=C1CC(OC(F)(F)F)CN(O)O1", "reaction_energy": -36, "barrier": 237, "error": 9}, {"product": "O=C[C@H]1ON(O)C[C@H]1OC(F)(F)F", "reaction_energy": 43, "barrier": 247, "error": 9}, {"product": "O=CCC(CON=O)OC(F)(F)F", "reaction_energy": 10, "barrier": 283, "error": 4, "type": "[1,2] shift of a group"}, {"product": "O=CCC(/C=[N+](/[O-])O)OC(F)(F)F", "reaction_energy": 65, "barrier": 294, "error": 4, "type": "[1,3] hydrogen shift"}, {"product": "O=NO[C@H]1C[C@@H](OC(F)(F)F)CO1", "reaction_energy": -15, "barrier": 297, "error": 4}]}